Loss of methanol, calculated reaction energy (gas phase, electronic energies; products apart; closed-shell steps only; ±0.6 kcal/mol)

reaction energy in kcal/mol
COC(C)(N)S>>CC(N)=S.CO  1.8
COC(O)(F)NCF>>CO.O=C(F)NCF  0.6
CO[C@@H](O)[C@@H](C)F>>CC(F)C=O.CO  17.1
C=C(CC)CC(NC)OC>>C=C(CC)C/C=N\C.CO  16.5
C=C(CC)CC(NC)OC>>C=C(CC)C/C=N/C.CO  13.6
CO[C@@H](C)[C@H](C)C(C)(C)N>>C=CC(C)C(C)(C)N.CO  16.5